Hydrogen shift, calculated barrier and reaction energy (gas phase, electronic energies; closed-shell steps only)

(barrier, reaction energy; kJ/mol)
COC1OCC=NC1=S>>CO[C@H]1[O+]=CC=N[C@H]1[S-]  273 ± 9  175 ± 9
C1NN2CC2O1>>[CH-]1C2OC[NH2+]N12  262 ± 2  250 ± 2
COC1=CNN(C)CC1>>COC1=C[NH2+]N(C)C[CH-]1  225 ± 3  200 ± 3
CN1C=NPC12BC2>>CN1C=[N+]=PC12[BH2-]C2  28 ± 2  -173 ± 2
C[BH-](C#N)[OH+][C-]1CC=[S+]C1>>C[BH-](C#N)[OH+]C1=CSCC1  128 ± 9  -255 ± 9
C=CC(F)OC(=O)Cc1ccncc1>>C=CC(F)OC(=O)/C=C1/C=CN=CC1  387 ± 4  102 ± 4